Lowest calculated barriers found (electronic energies, gas phase; reactants and products apart; from a machine-learned potential, ±0.7 kcal/mol)

reaction, barrier, reaction energy (kcal/mol)
CO[C@]1(Cl)ON=C[C@H](O)O1>>CO.O=C/C=N\OC(=O)Cl,37,13
CO[C@]1(Cl)ON=C[C@H](O)O1>>COC(=O)Cl.O=N/C=C/O,40,17
CO[C@]1(Cl)ON=C[C@H](O)O1>>COC(O)(Cl)O/N=C\C=O,52,4
CO[C@]1(Cl)ON=C[C@H](O)O1>>CO[C@]1(Cl)ON[C@@H]2O[C@@H]2O1,79,22
BO.O=C(F)Cc1ccc(F)cc1>>OBOC(F)Cc1ccc(F)cc1,16,-44
BO.O=C(F)Cc1ccc(F)cc1>>BOC(O)(F)Cc1ccc(F)cc1,41,-5
BO.O=C(F)Cc1ccc(F)cc1>>O=C(F)CC1=CCC(F)=CC1BO,49,-1
BO.O=C(F)Cc1ccc(F)cc1>>BOC1CC(CC(=O)F)=CC=C1F,68,19
C=C(C)C(C)(N)NCO>>C=C(C)/C(C)=N/CO.N,54,10
C=C(C)C(C)(N)NCO>>C=NC(C)(N)C(=C)C.O,60,14
C=C(C)C(C)(N)NCO>>C=C(C)C(C)=N.NCO,60,11
C=C(C)C(C)(N)NCO>>C/C(N)=N/CO.C=CC,79,10
C=C(C)C(C)(N)NCO>>CC1(C)NC1(C)NCO,80,10